Lowest calculated barriers found (electronic energies, gas phase; reactants and products apart; closed-shell steps only; from a machine-learned potential, ±0.7 kcal/mol)

# C=CN(C)C.N#CCCC(=O)F
  CN(C)CCN=C=CCC(=O)F   barrier 54.1 kcal/mol   ΔE 13.0 kcal/mol  (addition)

# C=CN(C)C.CC(C)CC(=O)F
  C[C@@H]1CO[C@](F)(CCN(C)C)C1   barrier 84.4 kcal/mol   ΔE -10.3 kcal/mol

# C=CN(C)C.O=C(F)CO
  CC(OCC(=O)F)N(C)C   barrier 24.4 kcal/mol   ΔE -17.1 kcal/mol  (addition)
  CC(O/C(F)=C\O)N(C)C   barrier 27.9 kcal/mol   ΔE 8.0 kcal/mol  (addition)
  CN(C)CCO/C(F)=C\O   barrier 54.4 kcal/mol   ΔE 9.5 kcal/mol  (addition)

# CC(=O)O.O=C(F)CCc1ccccc1
  CC(=O)OC(O)(F)CCc1ccccc1   barrier 45.8 kcal/mol   ΔE -0.1 kcal/mol  (addition)

# CC(=O)O.O=C(O)CC(=O)F
  CC(=O)OC(O)(O)CC(=O)F   barrier 13.3 kcal/mol   ΔE -1.2 kcal/mol  (addition)
  CC(=O)O.O=C(O)/C=C(\O)F   barrier 15.8 kcal/mol   ΔE 6.6 kcal/mol
  CC(=O)OC(O)(F)CC(=O)O   barrier 45.3 kcal/mol   ΔE -4.6 kcal/mol  (addition)

# CC(=O)F.CC(=O)O
  CC(=O)OC(C)(O)F   barrier 12.2 kcal/mol   ΔE -4.1 kcal/mol  (addition)
  CC(=O)OC(C)=O.F   barrier 19.6 kcal/mol   ΔE 6.5 kcal/mol
  C=C(O)OC(C)(O)F   barrier 41.8 kcal/mol   ΔE 23.0 kcal/mol  (addition)
  C=C(F)OC(C)(O)O   barrier 45.0 kcal/mol   ΔE 29.2 kcal/mol  (addition)